Computed reactions, easiest found (electronic energies, gas phase; relative to separate molecules; from a machine-learned potential)

C#CCC=O.CNCN=O
1. CNCNOC=C=CC=O; barrier 114 ± 3 kJ/mol, ΔE -80 ± 3 kJ/mol
2. C=C(CC=O)CNCN=O; barrier 313 ± 9 kJ/mol, ΔE -154 ± 3 kJ/mol


CC1=CN1[SiH3].PO[C@@]12C[C@@H]1N2
1. C/C(CPO[C@@]12C[C@@H]1N2)=N/[SiH3]; barrier 82 ± 9 kJ/mol, ΔE -375 ± 3 kJ/mol
2. C[C@]12N[C@]3(OP)C[C@@H]3N1[C@@H]2[SiH3]; barrier 142 ± 3 kJ/mol, ΔE -420 ± 3 kJ/mol